Calculated reactions (gas phase, electronic energies; closed-shell steps only; ±0.5 kcal/mol)

CCBN(N)CC

| product | barrier (kcal/mol) |
|---|---|
| BN(N)CC.C=C | 56.5 |
| CCN(N)B(C)C | 77.6 |
| C/C=N\BCC.N | 78.4 |
| C=C.CCBNN | 91.9 |
| CCNB(N)CC | 100.7 |

O[C@@H](CCS)[C@@H](S)Cl

| product | barrier (kcal/mol) |
|---|---|
| Cl.OC(C=S)CCS | 44.4 |
| OCCCS.S=CCl | 82.2 |
| C=S.C[C@H](O)[C@@H](S)Cl | 84.9 |